Computed reactant, transition state and product (gas phase, no zero-point energy; from a machine-learned potential, ±0.8 kcal/mol)

CN1C/C1=C/C(F)=C=O → C=C1C=C(F)C(=O)N1C ([1,5] shift of a group)

15
reactant, positions in Å
C -1.0 1.5 0.1
N -0.4 0.6 1.1
C 1.0 0.9 1.5
C 0.6 -0.3 0.7
C 0.9 -1.3 -0.1
C -0.0 -1.9 -1.0
F -0.1 -3.3 -1.0
C -0.8 -1.3 -1.8
O -1.5 -0.7 -2.6
H -0.3 1.8 -0.6
H -1.8 1.0 -0.4
H -1.4 2.3 0.6
H 1.5 1.7 1.0
H 1.2 0.7 2.6
H 2.0 -1.6 -0.2

15
transition state, 30.8 kcal/mol above the reactant
C -0.9 1.5 -0.3
N -0.6 0.3 0.5
C 1.1 0.8 1.5
C 0.7 -0.1 0.5
C 1.0 -1.3 -0.1
C 0.0 -1.9 -0.8
F 0.1 -3.3 -1.0
C -1.2 -1.3 -1.0
O -2.2 -1.0 -1.5
H -0.0 1.8 -1.0
H -1.7 1.3 -0.9
H -1.2 2.4 0.3
H 1.8 1.6 1.2
H 0.7 0.9 2.4
H 2.0 -1.8 0.0

15
product, -76.9 kcal/mol relative to the reactant
C -1.4 1.3 -0.1
N -0.6 0.2 -0.2
C 1.4 1.0 1.0
C 0.7 0.1 0.3
C 1.2 -1.3 0.0
C 0.3 -1.9 -0.6
F 0.3 -3.1 -1.1
C -0.9 -1.0 -0.8
O -2.0 -1.3 -1.3
H -1.0 2.1 -0.6
H -2.4 1.0 -0.5
H -1.6 1.6 0.9
H 2.4 0.9 1.4
H 0.9 2.0 1.2
H 2.2 -1.6 0.3

Bond lengths, start to saddle to product (Å; atoms in order): N2-C3 1.49, 2.03, 2.43; N2-C8 3.48, 2.32, 1.38


C=NC1=C(F)CC1=C=C(C)C → CC1(C)C#CCC(F)=C=NC1 ([3,3] sigmatropic shift)

21
reactant, positions in Å
C 1.7 2.2 -0.8
N 1.0 2.8 0.1
C 0.0 2.1 0.7
C -0.9 2.5 1.6
F -1.2 3.6 2.3
C -1.6 1.1 1.8
C -0.5 0.7 0.7
C -0.2 -0.4 0.1
C 0.0 -1.5 -0.5
C -0.7 -1.9 -1.8
C 1.0 -2.5 0.0
H 2.5 2.7 -1.3
H 1.5 1.1 -1.0
H -1.4 0.6 2.7
H -2.6 1.1 1.4
H -1.2 -2.8 -1.7
H 0.1 -2.0 -2.6
H -1.3 -1.1 -2.1
H 1.8 -2.7 -0.7
H 1.4 -2.2 1.0
H 0.5 -3.5 0.2

21
transition state, 35.8 kcal/mol above the reactant
C 1.2 0.7 -0.5
N 0.4 1.8 -0.3
C -0.4 1.6 0.7
C -1.2 2.1 1.7
F -1.2 3.3 2.3
C -1.9 0.9 2.1
C -1.1 0.2 1.1
C -0.6 -0.8 0.4
C 0.3 -0.9 -0.6
C -0.2 -0.9 -2.1
C 1.5 -1.9 -0.4
H 1.8 0.7 -1.4
H 1.8 0.4 0.4
H -1.7 0.6 3.1
H -3.0 0.9 1.9
H -0.7 -1.9 -2.2
H 0.6 -0.9 -2.8
H -0.9 -0.1 -2.2
H 2.3 -1.7 -1.1
H 1.8 -1.9 0.6
H 1.1 -2.9 -0.6

21
product, 7.1 kcal/mol relative to the reactant
C 1.2 0.6 -0.5
N 0.2 1.7 -0.5
C -0.4 2.0 0.6
C -1.1 2.0 1.7
F -1.0 3.0 2.6
C -1.9 0.8 2.0
C -1.4 -0.3 1.2
C -0.6 -0.7 0.4
C 0.5 -0.7 -0.6
C -0.2 -0.9 -2.0
C 1.5 -1.8 -0.4
H 1.8 0.8 -1.3
H 1.7 0.6 0.4
H -1.8 0.6 3.1
H -3.0 1.0 1.8
H -0.7 -1.8 -2.1
H 0.6 -0.8 -2.8
H -0.8 -0.1 -2.2
H 2.3 -1.7 -1.1
H 1.9 -1.8 0.6
H 1.0 -2.8 -0.5

Changing bonds at start, saddle and product (Å; atoms numbered as listed): C3-C7 1.49, 1.64, 2.56; C1-C9 4.07, 1.87, 1.56


O/N=c1/[nH]c2c([nH]1)OCC2 → N#C/N=C1/OCCC1=N.O (loss of water)

17
reactant, positions in Å
O -1.6 -2.4 2.3
N -0.3 -1.8 2.4
C -0.2 -1.0 1.4
N 0.9 -0.2 1.2
C 0.7 0.3 -0.2
C -0.5 0.0 -0.5
N -1.2 -0.7 0.5
O -1.0 0.8 -1.5
C 0.1 1.4 -2.1
C 1.2 1.5 -0.9
H -1.6 -3.1 3.0
H 1.8 -0.6 1.4
H -1.9 -1.3 0.3
H 0.5 0.8 -2.9
H -0.2 2.4 -2.4
H 1.0 2.4 -0.3
H 2.2 1.5 -1.3

17
transition state, 41.5 kcal/mol above the reactant
O -1.7 -2.6 2.1
N -0.4 -1.4 2.6
C -0.3 -0.8 1.5
N 0.9 -0.2 1.1
C 0.7 0.4 -0.1
C -0.6 0.2 -0.4
N -1.3 -0.5 0.6
O -1.1 0.8 -1.5
C 0.1 1.4 -2.1
C 1.2 1.5 -1.0
H -1.2 -3.3 1.7
H 1.8 -0.4 1.6
H -2.0 -2.0 1.4
H 0.4 0.8 -2.9
H -0.2 2.4 -2.5
H 1.2 2.5 -0.4
H 2.2 1.4 -1.4

17
product, -33.4 kcal/mol relative to the reactant
O -1.3 -3.3 4.4
N -1.2 -1.8 1.9
C -1.3 -1.1 0.9
N 1.3 -0.1 0.4
C 0.7 0.6 -0.5
C -0.7 0.3 -0.7
N -1.6 -0.4 -0.1
O -1.1 1.0 -1.8
C -0.0 1.7 -2.4
C 1.1 1.7 -1.4
H -0.4 -3.6 4.6
H 2.3 0.2 0.4
H -1.2 -2.8 3.6
H 0.2 1.1 -3.3
H -0.3 2.7 -2.7
H 1.2 2.6 -0.9
H 2.1 1.5 -1.9

Changing bonds at start, saddle and product (Å; atoms numbered as listed): O1-N2 1.43, 1.82, 2.99; C3-N4 1.40, 1.39, 2.85; N7-H13 1.01, 1.90, 4.49; O1-H13 2.28, 0.99, 0.96